Calculated barriers (electronic energies, gas phase; relative to separate molecules; closed-shell steps only)

O[C@]1(F)C[C@@H]1PS
→ F.O=C1CC1PS: activation energy 52 ± 1 kcal/mol  (loss of hydrogen fluoride)
→ O=C(F)CCPS: activation energy 54 ± 1 kcal/mol
→ OC1(F)CC1.P=S: activation energy 63 ± 1 kcal/mol
→ CC(PS)C(=O)F: activation energy 67 ± 1 kcal/mol
→ F.OC1=C(PS)C1: activation energy 73 ± 1 kcal/mol  (loss of hydrogen fluoride)
→ F.OC1=CC1PS: activation energy 74 ± 1 kcal/mol  (loss of hydrogen fluoride)
→ OC1(F)CC1=P.S: activation energy 77 ± 1 kcal/mol  (loss of hydrogen sulfide)

C=C1NC2CN12.CC(P)OC=O
→ C[C@H](P)O[C@H](O)CC1=N[C@H]2CN12: activation energy 27 ± 1 kcal/mol  (addition)
→ C=C1N2C[C@H]2N1[C@H](O)O[C@@H](C)P: activation energy 42 ± 1 kcal/mol  (addition)

COC(O)CF.FC1CC[SiH2]1
→ CO[C@H](CF)[C@H](F)CC[SiH2]O: activation energy 53 ± 1 kcal/mol
→ CO[SiH2]CC[C@H](F)[C@H](O)CF: activation energy 58 ± 1 kcal/mol
→ CO[C@H](O)C[C@H](F)CC[SiH2]F: activation energy 60 ± 1 kcal/mol
→ COC(C)O.F[C@H]1CC[Si@@H]1F: activation energy 62 ± 1 kcal/mol
→ C[C@H](F)CC[SiH2]O[C@H](O)CF: activation energy 62 ± 1 kcal/mol

CB1C[C@H](N)C[C@H]1Cl
→ C[C@H]1C[C@@H](N)CB1Cl: activation energy 32 ± 1 kcal/mol
→ C=CC(N)CB(C)Cl: activation energy 34 ± 1 kcal/mol
→ CB(Cl)[C@@H]1C[C@@H](N)C1: activation energy 34 ± 1 kcal/mol
→ CBCC(N)/C=C\Cl: activation energy 55 ± 1 kcal/mol
→ C=B[C@H](Cl)C[C@H](C)N: activation energy 66 ± 1 kcal/mol

CNOC(C)(N)OC
→ CNO.COC(C)=N: activation energy 48 ± 1 kcal/mol
→ CNOC(C)=N.CO: activation energy 50 ± 1 kcal/mol  (loss of methanol)
→ C=N.COC(C)(N)O: activation energy 60 ± 1 kcal/mol
→ C=C(N)ONC.CO: activation energy 61 ± 1 kcal/mol  (loss of methanol)
→ C=C(OC)ONC.N: activation energy 72 ± 1 kcal/mol  (loss of ammonia)

C/C=C(\NO)C(C)F
→ C=CC(=N)C(C)F.O: activation energy 45 ± 2 kcal/mol  (loss of water)

COC(F)C#CBr
→ C=O.FC=C=CBr: activation energy 51 ± 1 kcal/mol  (loss of formaldehyde)
→ COC(Br)=C=CF: activation energy 64 ± 1 kcal/mol  ([1,3] shift of a group)
→ CO/C=C(/F)[C]Br: activation energy 65 ± 1 kcal/mol  ([1,2] shift of a group)
→ CF.O=CC#CBr: activation energy 80 ± 1 kcal/mol  (loss of fluoromethane)
→ C.O=C(F)C#CBr: activation energy 92 ± 2 kcal/mol  (loss of methane)

CN(C)C[SiH](C)C1=CN1C
→ C/N=C\[C@H]1CN(C)C[Si@H]1C: activation energy 28 ± 2 kcal/mol